Retro-[4+2] cycloaddition, calculated (gas phase, no zero-point energy; products apart; closed-shell steps only; machine-learned potential, ±3 kJ/mol)

(reaction energy; kJ/mol)
O=CC1C=COC(=S)C1 → C=C=S.O=C/C=C/C=O: 150
COC1=N[C@@H]2C=N[C@]12C → CC1=NC=C1.COC#N: 186
CC1=C[C@@]2(C)C=N[C@@H]1[C@@H]2C → C#CC.CC1=CN=CC1C: 152
NC1=CCOCN1 → C=CC(=N)N.C=O: 84
C=C[C@@]1(Cl)OCN=C[C@H]1N → C=CC(=O)Cl.C=N/C=C/N: 73
CC1=C=CCC(N)C1 → C=CC#CC.C=CN: 48
S=C1CCCC=N1 → C=C.C=CN=C=S: 119
NC1=C=CNCC1 → C#CC(=C)N.C=N: 87
CC1=C[C@@]2(C)C=N[C@@H]1[C@@H]2C → C#N.CC1=CC(C)C(C)=C1: 18
B[C@@H]1CC[C@]2(O)C=C1CC2 → B/C=C1\C=C(O)CC1.C=C: -85
FC1=NCOC(F)C1 → C=NC(=C)F.O=CF: 120